Lowest calculated barriers found (electronic energies, gas phase; products apart; machine-learned potential)

Start: C=CC1CC=C1F
- C=C/C=C(\F)C=C: ΔE = -62 ± 2 kJ/mol; barrier 128 ± 2 kJ/mol  (ring opening)
- C=C/C=C(/F)C=C: ΔE = -57 ± 2 kJ/mol; barrier 144 ± 2 kJ/mol  (ring opening)
- C[C@H]1[C@H]2C=C[C@@]12F: ΔE = 92 ± 2 kJ/mol; barrier 290 ± 2 kJ/mol
- C#C.FC1=CCC1: ΔE = 164 ± 2 kJ/mol; barrier 309 ± 2 kJ/mol  (loss of acetylene)
- F[C@]12C=C[C@H]1CC2: ΔE = 19 ± 2 kJ/mol; barrier 310 ± 2 kJ/mol

Start: CC#CC1CSN1O
- CC=C=CCSN=O: ΔE = -41 ± 2 kJ/mol; barrier 124 ± 2 kJ/mol
- CC#CC(CS)N=O: ΔE = -19 ± 2 kJ/mol; barrier 148 ± 9 kJ/mol

Start: CC1=NC2=N[C@H]2[C@@H]1C
- CC1=N[C]N=CC1C: ΔE = -3 ± 2 kJ/mol; barrier 123 ± 2 kJ/mol  (ring opening)
- CC1=CC(=N)N=C1C: ΔE = -256 ± 2 kJ/mol; barrier 159 ± 2 kJ/mol
- C/C=C(C)/N=C1C=N\1: ΔE = 8 ± 2 kJ/mol; barrier 197 ± 3 kJ/mol  (ring opening)
- C[C@H]1[C@H]2C3=N[C@]1(C)N32: ΔE = 233 ± 3 kJ/mol; barrier 248 ± 2 kJ/mol  (ring closure (ring of 4))
- C=C1NC2=N[C@H]2[C@@H]1C: ΔE = 20 ± 2 kJ/mol; barrier 305 ± 2 kJ/mol  ([1,3] hydrogen shift)

Start: COC(=C=O)C(N)(CN)CF
- CO[C@]1(C=O)[C@H](N)[C@@]1(N)CF: ΔE = -1 ± 3 kJ/mol; barrier 166 ± 4 kJ/mol
- COC1=C(O)NC1(CN)CF: ΔE = 35 ± 3 kJ/mol; barrier 250 ± 3 kJ/mol
- COC#CO.N/C=C(\N)CF: ΔE = 217 ± 3 kJ/mol; barrier 266 ± 3 kJ/mol
- COC=C=O.N/C=C(\N)CF: ΔE = 93 ± 3 kJ/mol; barrier 287 ± 3 kJ/mol
- C=N.COC(=C=O)C(N)CF: ΔE = 115 ± 3 kJ/mol; barrier 445 ± 3 kJ/mol

Start: C=C(OC)N(O)C=O
- CO/C(C)=[N+](/[O-])C=O: ΔE = 64 ± 2 kJ/mol; barrier 159 ± 2 kJ/mol  ([1,4] hydrogen shift)
- COC1=NC1.O=CO: ΔE = -4 ± 2 kJ/mol; barrier 248 ± 2 kJ/mol  (loss of formic acid)
- COC1=NC1.O.[C-]#[O+]: ΔE = 34 ± 2 kJ/mol; barrier 286 ± 2 kJ/mol
- C#COC.O/C=N/O: ΔE = 228 ± 2 kJ/mol; barrier 304 ± 2 kJ/mol

Start: CCC(F)(NC)N1CCO1
- CC/C(=N\C)N1CCO1.F: ΔE = 47 ± 3 kJ/mol; barrier 130 ± 3 kJ/mol  (loss of hydrogen fluoride)
- C=NC(F)(CC)NC.C=O: ΔE = -94 ± 3 kJ/mol; barrier 156 ± 9 kJ/mol  (retro-[2+2] cycloaddition)
- CC/C(=N/OCCF)NC: ΔE = -65 ± 3 kJ/mol; barrier 252 ± 3 kJ/mol
- C1CON1.CC/C(F)=N/C: ΔE = 84 ± 3 kJ/mol; barrier 257 ± 3 kJ/mol
- CCC(F)(NC)N1[CH-]C[OH+]1: ΔE = 396 ± 3 kJ/mol; barrier 406 ± 3 kJ/mol  (hydrogen shift)